Loss of hydrogen chloride: 13 computed examples (electronic energies, gas phase; products apart; closed-shell steps only; ±0.6 kcal/mol)

barrier, reaction energy in kcal/mol
CC(C)(Cl)CC(O)F | C=C(C)CC(O)F.Cl | 46.8 | +20.6
CC(N)(F)C(C)(C)Cl | C=C(C)C(C)(N)F.Cl | 55.0 | +20.6
CCC/C(Cl)=C\Br | CCCC#CBr.Cl | 77.4 | +36.2
CC1=C(Cl)CCCCC1 | CC1=C=CCCCC1.Cl | 71.8 | +43.0
CSCCP(C)Cl | C/P=C/CSC.Cl | 61.6 | +38.6
CC1(Cl)C=COC(=O)C1 | Cc1ccoc(=O)c1.Cl | 39.3 | +5.4
O[C@]1(Cl)C[C@H](S)N1 | Cl.O=C1CC(S)N1 | 12.0 | -4.8
C=C(C=O)C(N)(Cl)/C=N/S | C=C(C=O)C(=N)/C=N/S.Cl | 21.9 | +11.1
C[C@H](C1CC1)[C@@](C)(Cl)C#CCl | C=C(C#CCl)C(C)C1CC1.Cl | 48.4 | +15.4
CCC(C)(Cl)CC=O | CC/C(C)=C/C=O.Cl | 49.8 | +16.1
C/N=C/C(Cl)C(=O)C(C)(C)O | C=N/C=C/C(=O)C(C)(C)O.Cl | 62.8 | +16.6
CC(C)(Cl)CC(O)F | CC(C)=CC(O)F.Cl | 52.2 | +21.1
OC1(Cl)CCC=N1 | Cl.O=C1CCC=N1 | 31.5 | +5.3